O=Cc1ccc(Cl)cc1 with 14 partners: lowest calculated barriers found (gas phase, electronic energies; relative to separate molecules; closed-shell steps only; ±0.8 kcal/mol)

| partner | products | barrier (kcal/mol) | reaction energy (kcal/mol) |
|---|---|---|---|
| methanethiol | CSC(O)c1ccc(Cl)cc1 | 33.6 | -12.2 |
| formonitrile oxide | Clc1ccc(C2OC=NO2)cc1 | 14.9 | -31.5 |
| methyl azide | CN1N=N[C@H]2C(C=O)=CC=C(Cl)[C@H]21 | 30.9 | 5.4 |
| hydroxyborane | OBOCc1ccc(Cl)cc1 | 13.5 | -49.2 |
| ethanol | CCOC1C=C(Cl)C=C/C1=C/O | 34.3 | 18.7 |
| hydrogen fluoride | OC(F)c1ccc(Cl)cc1 | 34.3 | -6.3 |
| isoprene | C=C(C)[C@H]1C[C@@]2(Cl)C=C[C@]1(C=O)C=C2 | 34.9 | 7.7 |
| water | O/C=C1/C=CC(Cl)=CC1O | 40.7 | 22.0 |
| hydrazine | NN[C@@]1(Cl)C=C[C@H](C=O)C=C1 | 44.8 | 14.0 |
| nitrone | C=[N+]([O-])CC(O)c1ccc(Cl)cc1 | 24.1 | -15.9 |
| 2-methoxybutadiene | COC1=CCC(c2ccc(Cl)cc2)OC1 | 31.4 | -21.2 |
| trimethylphosphine | CP(C)CC(O)c1ccc(Cl)cc1 | 76.5 | -10.6 |
| formic acid | O=COC(O)c1ccc(Cl)cc1 | 12.6 | -8.2 |
| hydrazoic acid | [N-]=[N+]=NC(O)c1ccc(Cl)cc1 | 21.3 | -8.8 |